Substituent effects on [R]CC(=O)ON=C (loss of hydrogen cyanide), calculated (gas phase, no zero-point energy; products apart; lowest routes found; machine-learned potential, ±0.6 kcal/mol)

R = vinyl: C=CCC(=O)ON=C → C#N.C=CCC(=O)O

| R | barrier relative to R = H (kcal/mol) | reaction energy (kcal/mol) |
|---|---|---|
| bromo | -0.9 | -32.6 |
| chloro | -0.8 | -33.0 |
| methoxycarbonyl | -0.5 | -33.8 |
| ethynyl | -0.5 | -33.0 |
| mercapto | -0.4 | -32.5 |
| trifluoromethoxy | -0.3 | -33.1 |
| 4-cyanophenyl | -0.2 | -32.4 |
| chloromethyl | 0.0 | -32.9 |
| H | 0.0 | -33.1 |
| isopropenyl | 0.2 | -32.9 |
| methoxy | 0.2 | -33.1 |
| acetyl | 0.2 | -33.2 |
| methylthio | 0.4 | -32.6 |
| cyclopropyl | 0.4 | -32.9 |
| ethyl | 0.4 | -32.9 |
| formyl | 0.4 | -32.7 |
| 4-chlorophenyl | 0.5 | -32.6 |
| 2-oxopropyl | 0.5 | -32.9 |
| vinyl | 0.6 | -33.0 |
| methyl | 0.6 | -33.0 |
| tert-butyl | 0.7 | -32.5 |
| carboxy | 0.9 | -32.6 |
| methoxymethyl | 1.1 | -32.9 |
| acetamido | 1.1 | -32.8 |
| phenoxy | 1.2 | -32.4 |
| propargyl | 1.4 | -32.9 |
| dimethylphosphino | 1.6 | -32.6 |
| aminomethyl | 2.0 | -32.9 |
| carboxymethyl | 2.0 | -31.4 |
| acetoxy | 2.1 | -33.1 |
| fluoro | 2.1 | -33.1 |
| difluoromethyl | 2.2 | -32.8 |
| dihydroxyboryl | 3.6 | -32.8 |
(R = H: 34.7 kcal/mol)